Isomers by computed energy, eV (gas phase, no zero-point energy; best shapes found; from a machine-learned potential, ±0.02 eV)

CC1NCC(=O)O1 < CC(=O)NCC=O < CC(=O)N/C=C\O < CC1=NCC(O)O1 < CC(=O)N/C=C/O < C/C(O)=N\CC=O < CC(=N)OCC=O < C=C1NCC(O)O1 < C=C(O)NCC=O
0.00, 0.07, 0.22, 0.28, 0.51, 0.70, 0.86, 0.94, 1.22

---

CC1=NNC=C=C1C=N < C#C/C(C=N)=C(/C)N=N < C=C=C(C=N)C(=C)N=N < C#CC1(C=N)NN=C1C
0.00, 0.62, 0.67, 0.98